Lowest calculated barriers found (electronic energies, gas phase; products apart; closed-shell steps only)

**C/C=C1/C=CC1(F)P**
→ CC=C=C/C=C(/F)P: barrier 39.4 ± 0.6 kcal/mol, ΔE 2.0 ± 0.6 kcal/mol
**N[C@]1(F)C=C2CC[C@]1(O)N2**
→ F.N=C1C=C2CCC1(O)N2: barrier 35.3 ± 0.8 kcal/mol, ΔE 10.7 ± 0.7 kcal/mol
→ [NH3+]/C(F)=C\[C-]1CCC(=O)N1: barrier 43.6 ± 0.8 kcal/mol, ΔE -4.7 ± 0.8 kcal/mol
→ N[C@]1(F)CC2=N[C@@]1(O)CC2: barrier 57.7 ± 0.8 kcal/mol, ΔE 25.4 ± 2.1 kcal/mol
→ CCC1=CC(N)(F)C(=O)N1: barrier 78.2 ± 0.7 kcal/mol, ΔE -60.7 ± 0.7 kcal/mol
**CN[C@H]1C[C@@H]1SC**
→ C/N=C/C(C)SC: barrier 59.1 ± 2.1 kcal/mol, ΔE -15.4 ± 0.5 kcal/mol
→ CNC/C=C/SC: barrier 64.7 ± 0.5 kcal/mol, ΔE -4.5 ± 0.5 kcal/mol
→ CC[C@@H]1S[C@H]1NC: barrier 86.4 ± 0.5 kcal/mol, ΔE -15.7 ± 0.5 kcal/mol